Lowest calculated barriers found (gas phase, electronic energies; products apart; closed-shell steps only; ±3 kJ/mol)

product, reaction energy, barrier (kJ/mol)

C=C(C)C(CC)N(O)CC
C=C(C)/C(CC)=N/CC.O	-117	256  (loss of water)
C=C.CCN(O)C=C(C)C	101	281  (loss of ethylene)